Computed reactions, easiest found (gas phase, no zero-point energy; products apart; closed-shell steps only; machine-learned potential)

C#C/C(S)=C(/N)CCN
→ C#CC(S)C(=N)CCN: Ea = 176 ± 3 kJ/mol   ΔE = +41 ± 3 kJ/mol
→ C=C=C(S)/C(N)=C/CN: Ea = 225 ± 3 kJ/mol   ΔE = +22 ± 3 kJ/mol  ([1,5] hydrogen shift)
→ C=C=C([S-])C(=[NH2+])CCN: Ea = 229 ± 3 kJ/mol   ΔE = +23 ± 3 kJ/mol  ([1,4] hydrogen shift)
→ C=C=C(S)/C(N)=C\CN: Ea = 233 ± 3 kJ/mol   ΔE = +35 ± 3 kJ/mol  ([1,5] hydrogen shift)
→ C=C=C(S)[C@]1(N)C[C@@H]1N: Ea = 259 ± 9 kJ/mol   ΔE = +73 ± 3 kJ/mol
C=C(BS)C1(P(N)Cl)NO1
→ C=C(BS)C(=N)OP(N)Cl: Ea = 138 ± 9 kJ/mol   ΔE = -289 ± 3 kJ/mol
→ C=C(BS)C(N[O-])=P(=[NH2+])Cl: Ea = 151 ± 9 kJ/mol   ΔE = -48 ± 3 kJ/mol  (ring opening)
CC(C)C(F)=C=N
→ C[C@H]1C[C@]1(F)C=N: Ea = 238 ± 9 kJ/mol   ΔE = -30 ± 2 kJ/mol
→ CC(C)=C(F)C=N: Ea = 262 ± 2 kJ/mol   ΔE = -78 ± 2 kJ/mol  ([1,3] hydrogen shift)
→ CC1C[NH2+][C-]=C1F: Ea = 265 ± 9 kJ/mol   ΔE = +136 ± 2 kJ/mol
→ CC(C)=C(F)C#N.[H][H]: Ea = 266 ± 2 kJ/mol   ΔE = +6 ± 2 kJ/mol  (loss of hydrogen)
→ CC(C)C1(F)C=N1: Ea = 266 ± 2 kJ/mol   ΔE = +12 ± 2 kJ/mol
→ C=CC.NC#CF: Ea = 293 ± 2 kJ/mol   ΔE = +212 ± 2 kJ/mol  (loss of propene)
→ CC(C)=C=C=N.F: Ea = 303 ± 2 kJ/mol   ΔE = +56 ± 2 kJ/mol  (loss of hydrogen fluoride)
→ C.C/C=C(/F)C#N: Ea = 339 ± 2 kJ/mol   ΔE = -44 ± 2 kJ/mol  (loss of methane)